Calculated reaction path (gas phase, no zero-point energy; ±0.7 kcal/mol)

C=C/C=C/OCC(=C)Br → C=CC(C=O)CC(=C)Br ([3,3] sigmatropic shift)

Start (Å)
C 0.20 -1.96 1.81
C -0.23 -0.74 2.11
C -1.47 -0.11 1.53
O -1.28 1.22 1.11
C -0.57 1.44 -0.02
C -0.01 0.53 -0.84
Br 0.65 0.30 3.41
C 0.69 0.96 -2.03
C 1.27 0.12 -2.90
H 1.06 -2.40 2.29
H -0.31 -2.53 1.04
H -1.82 -0.73 0.70
H -2.24 -0.06 2.29
H -0.50 2.50 -0.22
H -0.06 -0.53 -0.63
H 0.74 2.02 -2.22
H 1.78 0.49 -3.78
H 1.25 -0.95 -2.75

Saddle point (Å), 32.2 kcal/mol above the start
C 0.25 -1.12 1.00
C -0.42 -0.43 1.99
C -1.80 -0.27 1.94
O -1.98 0.96 0.42
C -0.86 1.18 -0.15
C -0.18 0.22 -0.89
Br 0.56 0.88 2.95
C 1.10 0.51 -1.52
C 1.70 -0.30 -2.41
H 1.32 -1.11 0.93
H -0.28 -1.91 0.50
H -2.38 -1.05 1.45
H -2.31 0.36 2.64
H -0.33 2.12 0.07
H -0.74 -0.64 -1.24
H 1.58 1.43 -1.23
H 2.65 -0.04 -2.84
H 1.24 -1.23 -2.71

Product (Å), -11.8 kcal/mol from the start
C -0.08 -1.08 0.49
C -0.20 -0.36 1.79
C -1.31 -0.29 2.53
O -2.48 0.33 -1.10
C -1.40 0.67 -0.69
C -0.16 -0.20 -0.78
Br 1.37 0.52 2.42
C 1.06 0.63 -1.04
C 1.86 0.43 -2.09
H 0.85 -1.65 0.46
H -0.91 -1.79 0.44
H -2.20 -0.80 2.19
H -1.35 0.25 3.46
H -1.26 1.65 -0.19
H -0.32 -0.88 -1.62
H 1.28 1.42 -0.34
H 2.74 1.05 -2.24
H 1.66 -0.34 -2.81

Changing bonds at start, saddle and product (Å; atoms numbered as listed): C3–O4 1.41, 1.96, 3.87; C1–C6 3.64, 2.36, 1.55


NC/N=C1\CC1(CO)SS → [NH3+]C[N-]C1=CC1(CO)SS ([1,5] hydrogen shift)

Start (Å)
N -0.35 1.93 -2.54
C 0.75 1.14 -2.02
N 0.18 0.07 -1.21
C 0.46 0.09 0.01
C 1.08 0.73 1.18
C 0.19 -0.55 1.30
C -1.20 -0.39 1.88
O -2.09 -1.35 1.37
S 1.10 -2.02 1.71
S 0.42 -3.42 0.39
H -0.94 1.34 -3.12
H -0.00 2.67 -3.12
H 1.40 1.79 -1.43
H 1.36 0.65 -2.79
H 0.65 1.66 1.54
H 2.14 0.60 1.36
H -1.55 0.63 1.67
H -1.17 -0.53 2.96
H -2.09 -1.29 0.41
H -0.67 -3.81 1.08

Saddle point (Å), 46.2 kcal/mol above the start
N 0.21 2.21 -1.36
C 0.79 1.02 -2.08
N 0.25 -0.17 -1.47
C 0.47 -0.09 -0.20
C 0.79 0.78 0.84
C 0.07 -0.58 1.12
C -1.37 -0.55 1.58
O -2.09 -1.72 1.23
S 1.11 -1.86 1.82
S 0.64 -3.56 0.78
H -0.77 2.31 -1.60
H 0.69 3.08 -1.52
H 1.88 1.11 -1.98
H 0.51 1.08 -3.13
H 0.28 1.88 -0.25
H 1.76 1.02 1.26
H -1.84 0.34 1.15
H -1.41 -0.48 2.66
H -1.90 -1.91 0.30
H -0.43 -3.94 1.49

Product (Å), +45.1 kcal/mol from the start
N 0.17 2.24 -1.59
C 0.89 0.93 -2.07
N 0.26 -0.14 -1.43
C 0.44 -0.00 -0.12
C 0.82 0.71 0.95
C 0.09 -0.59 1.19
C -1.32 -0.58 1.74
O -2.09 -1.71 1.36
S 1.11 -1.99 1.73
S 0.48 -3.60 0.63
H -0.79 2.22 -1.92
H 0.62 3.11 -1.84
H 1.94 1.11 -1.80
H 0.77 0.91 -3.15
H 0.15 2.12 -0.55
H 1.58 1.30 1.42
H -1.79 0.35 1.40
H -1.30 -0.58 2.83
H -1.90 -1.88 0.43
H -0.51 -4.02 1.44

Changing bonds at start, saddle and product (Å; atoms numbered as listed): C5–H15 1.08, 1.63, 2.17; N1–H15 4.21, 1.15, 1.04